Loss of methanethiol, calculated barrier and reaction energy (gas phase, no zero-point energy; products apart; closed-shell steps only; from a machine-learned potential)

(barrier, reaction energy; kcal/mol)
CSCPSC → C=PSC.CS: 51.7 ± 0.4, +20.7 ± 0.4
CCC/C=C(/N)SC → CCCC=C=N.CS: 63.2 ± 0.6, +29.1 ± 0.6
CSCPSC → CS.CSC=P: 64.8 ± 0.4, +33.4 ± 0.4
CSCP → C=P.CS: 56.0 ± 0.3, +23.8 ± 0.3
CSC(P)(CCO)N=O → CS.O=NC(=P)CCO: 58.0 ± 0.6, +19.3 ± 2.1
CSN(O)C=O → CS.O=CN=O: 61.5 ± 0.4, +35.4 ± 2.0